Easiest reactions found, calculated (gas phase, electronic energies; reactants and products apart; ±0.8 kcal/mol)

Reactant: C#[N+][O-].CC(=O)OC(=O)CC=O
Product: CC(=O)OC(=O)CC1OC=NO1
Barrier: 15.5 kcal/mol
Reaction energy: -35.6 kcal/mol

Reactant: C#[N+][O-].CC(=O)OC(=O)CC=O
Product: CC(=O)OC1(CC=O)OC=NO1
Barrier: 17.0 kcal/mol
Reaction energy: -31.1 kcal/mol

Reactant: C#[N+][O-].CC(=O)OC(=O)CC=O
Product: CC(=O)O/N=C\OC(=O)CC=O
Barrier: 40.6 kcal/mol
Reaction energy: -30.0 kcal/mol

---

Reactant: C#[N+][O-].CC(=O)OC(=O)CC#N
Product: CC(=O)OC(=O)Cc1ncno1
Barrier: 15.5 kcal/mol
Reaction energy: -53.1 kcal/mol

Reactant: C#[N+][O-].CC(=O)OC(=O)CC#N
Product: CC(=O)O/C=N\OC(=O)CC#N
Barrier: 27.4 kcal/mol
Reaction energy: -30.1 kcal/mol

Reactant: C#[N+][O-].CC(=O)OC(=O)CC#N
Product: CC(=O)O/N=C\OC(=O)CC#N
Barrier: 42.4 kcal/mol
Reaction energy: -29.1 kcal/mol

---

Reactant: C#[N+][O-].CC(=O)OC(=O)CBr
Product: CC(=O)O/C=N\OC(=O)CBr
Barrier: 26.9 kcal/mol
Reaction energy: -31.0 kcal/mol

Reactant: C#[N+][O-].CC(=O)OC(=O)CBr
Product: CC(=O)O.[C-]#[N+]OC(=O)CBr
Barrier: 30.9 kcal/mol
Reaction energy: +9.2 kcal/mol

Reactant: C#[N+][O-].CC(=O)OC(=O)CBr
Product: CC(=O)O/N=C\OC(=O)CBr
Barrier: 40.1 kcal/mol
Reaction energy: -30.0 kcal/mol

---

Reactant: CC#CCC(=O)OC(C)=O.c1ccoc1
Product: CC(=O)OC(=O)C=C=C(C)C1C=COC1
Barrier: 43.2 kcal/mol
Reaction energy: -7.2 kcal/mol

Reactant: CC#CCC(=O)OC(C)=O.c1ccoc1
Product: C=C(OC(=O)CC#CC)OC1CC=CO1
Barrier: 53.6 kcal/mol
Reaction energy: +17.1 kcal/mol

---

Reactant: C#CCCC(=O)OC(C)=O.c1ccoc1
Product: CC(=O)OC(=O)CCC1=C[C@H]2C=C[C@@H]1O2
Barrier: 30.2 kcal/mol
Reaction energy: -13.9 kcal/mol

Reactant: C#CCCC(=O)OC(C)=O.c1ccoc1
Product: CC(=O)OC(=O)CC=C=CC1C=COC1
Barrier: 45.5 kcal/mol
Reaction energy: -5.6 kcal/mol

---

Reactant: C#CCC(=O)OC(C)=O.c1ccoc1
Product: C#CC[C@]1(OC(C)=O)O[C@H]2C=C[C@@H]1O2
Barrier: 33.8 kcal/mol
Reaction energy: +9.0 kcal/mol

Reactant: C#CCC(=O)OC(C)=O.c1ccoc1
Product: C#CCC(=O)O[C@]1(C)O[C@H]2C=C[C@@H]1O2
Barrier: 34.4 kcal/mol
Reaction energy: +11.1 kcal/mol

Reactant: C#CCC(=O)OC(C)=O.c1ccoc1
Product: CC(=O)OC(=O)C=C=CC1C=COC1
Barrier: 44.9 kcal/mol
Reaction energy: -10.2 kcal/mol

---

Reactant: CC(=O)OC(=O)CCCl.c1ccoc1
Product: C[C@]1(OC(=O)CCCl)O[C@H]2C=C[C@@H]1O2
Barrier: 33.2 kcal/mol
Reaction energy: +8.4 kcal/mol

---

Reactant: CSCC(=O)OC(C)=O.c1ccoc1
Product: CS/C=C(\OC(C)=O)OC1C=COC1
Barrier: 42.3 kcal/mol
Reaction energy: +19.0 kcal/mol

Reactant: CSCC(=O)OC(C)=O.c1ccoc1
Product: CS[C@H](C(=O)OC(C)=O)[C@@H]1C=CCO1
Barrier: 55.6 kcal/mol
Reaction energy: -4.2 kcal/mol

---

Reactant: CC(=O)OC(=O)CB(O)O.NN
Product: CC(=O)OC(O)(CB(O)O)NN
Barrier: 34.8 kcal/mol
Reaction energy: -12.1 kcal/mol

Reactant: CC(=O)OC(=O)CB(O)O.NN
Product: C.NNC(=O)OC(=O)CB(O)O
Barrier: 71.4 kcal/mol
Reaction energy: -9.5 kcal/mol

---

Reactant: CCC(=O)OC(C)=O.NN
Product: CCC(O)(NN)OC(C)=O
Barrier: 27.8 kcal/mol
Reaction energy: -14.4 kcal/mol

---

Reactant: CC(=O)OC(C)=O.NN
Product: CC(=O)OC(C)(O)NN
Barrier: 34.6 kcal/mol
Reaction energy: -12.5 kcal/mol

---

Reactant: CCCC(=O)OC(C)=O.NN
Product: CC(=O)NN.CCCC(=O)O
Barrier: 3.1 kcal/mol
Reaction energy: -18.3 kcal/mol

Reactant: CCCC(=O)OC(C)=O.NN
Product: CCCC(=O)OC(C)(O)NN
Barrier: 25.6 kcal/mol
Reaction energy: -11.8 kcal/mol